Easiest reactions found, calculated (gas phase, no zero-point energy; products apart; from a machine-learned potential)

From C=C=C1C(=S)CC1Cl
1. ClC1CC2=C1C=CS2; barrier 42.6 ± 0.6 kcal/mol, energy change -30.6 ± 0.6 kcal/mol
2. C=C1SC2=C1C(Cl)C2; barrier 42.9 ± 0.6 kcal/mol, energy change 21.3 ± 0.6 kcal/mol  (ring closure (ring of 4))
3. C=C=C=C=S.C=CCl; barrier 53.6 ± 2.1 kcal/mol, energy change 29.1 ± 0.6 kcal/mol  (retro-[2+2] cycloaddition)
4. C#CC1=CCC1=S.Cl; barrier 54.3 ± 0.7 kcal/mol, energy change 19.5 ± 0.6 kcal/mol  (loss of hydrogen chloride)
5. C=C=C1C=CC1=S.Cl; barrier 59.2 ± 0.6 kcal/mol, energy change 20.9 ± 0.6 kcal/mol  (loss of hydrogen chloride)
6. C=C=C1C(S)=CC1Cl; barrier 62.6 ± 0.6 kcal/mol, energy change 6.4 ± 0.6 kcal/mol
7. C=CC(=C=S)C(=C)Cl; barrier 64.2 ± 2.1 kcal/mol, energy change -10.3 ± 0.6 kcal/mol

* * *

From C=C1[C@H]2S[C@H](C)O[C@@]12C
1. CC(=O)SC1C(C)=C1C; barrier 38.8 ± 0.6 kcal/mol, energy change -5.5 ± 0.6 kcal/mol
2. C=C1OC(C)SC=C1C; barrier 49.1 ± 2.1 kcal/mol, energy change -27.7 ± 0.6 kcal/mol

* * *

From CSC(=C=S)C([SiH3])CN
1. C=S.NCC([SiH3])C#CS; barrier 48.8 ± 0.6 kcal/mol, energy change 38.6 ± 0.6 kcal/mol
2. C=N.CS/C(C=S)=C\[SiH3]; barrier 50.5 ± 0.7 kcal/mol, energy change 19.6 ± 0.6 kcal/mol
3. C=N.CS/C(C=S)=C/[SiH3]; barrier 54.2 ± 0.7 kcal/mol, energy change 19.7 ± 0.6 kcal/mol
4. C=C([SiH3])C(=C=S)SC.N; barrier 57.4 ± 0.6 kcal/mol, energy change 9.4 ± 0.6 kcal/mol  (loss of ammonia)
5. C=N.CSC(=C=S)C[SiH3]; barrier 98.2 ± 0.6 kcal/mol, energy change 22.0 ± 0.6 kcal/mol